Isomers by computed energy, kJ/mol (gas phase, no zero-point energy; best shapes found)

isomer,energy
CC(=S)C(=S)Br,0
CSC(Br)=C=S,39 ± 2
CSC#CSBr,71 ± 2
C=[S+]/C(Br)=C/[S-],138 ± 2
CSC1=C(Br)S1,152 ± 2

isomer,energy
CN1CSSN=C(Br)O1,0
CN(C=S)O/C(Br)=N\S,51 ± 9
[S-][NH+]1CN2CSC1(Br)O2,95 ± 9
CN1CSC(Br)(N=S)O1,122 ± 9